Calculated reactions (gas phase, electronic energies; relative to separate molecules; closed-shell steps only)

**C[BH2-]OC1=[NH+]C(=O)C=C1OC(C)=O**
  CC=O.C[BH-]1OC2=CC(=O)[NH+]=C2O1   barrier 23.4 ± 0.9 kcal/mol  (loss of acetaldehyde)

**CC[C@H]1C[C@](O)(CC)CO1**
  C/C=C\CC(O)(CC)CO   barrier 70.0 ± 0.4 kcal/mol
  C/C=C1\COC(CC)C1.O   barrier 75.8 ± 0.4 kcal/mol  (loss of water)
  CCC(=O)COC(C)CC   barrier 86.1 ± 0.4 kcal/mol
  CCC(=O)CC(CC)OC   barrier 95.3 ± 0.4 kcal/mol

**CCNN(C)O.NCNC1=CN1**
  CCNN(C)O.NC/N=C1/CN1   barrier 23.5 ± 0.9 kcal/mol

**C=CC=C(N)N.CO[Si]1(O)CC1**
  C=CCC(N)(N)CO[Si]1(O)CC1   barrier 72.8 ± 0.8 kcal/mol  (addition)